Loss of hydrogen cyanide, calculated barrier and reaction energy (gas phase, no zero-point energy; products apart; closed-shell steps only; from a machine-learned potential, ±0.6 kcal/mol)

barrier, reaction energy in kcal/mol
C=NO/C(C)=C\OCOC → C#N.COCOCC(C)=O: 21.6, -40.3
CSCOC(=O)SC=N → C#N.CSCOC(O)=S: 26.0, 17.1
C=NCC(=C)PC → C#N.C=C(C)PC: 44.5, -0.3
C/C(N)=N\CC=N → C#N.C=NC(C)N: 56.6, 21.6
C=C(C=N)CN(C)C → C#N.C=CCN(C)C: 104.5, 13.8